Loss of butadiene, calculated (gas phase, no zero-point energy; products apart; from a machine-learned potential, ±0.5 kcal/mol)

(reaction energy, barrier; kcal/mol)
C=C=CCP(C)C → C=CC=C.C=PC: 17.4, 40.9
C=C=CCSC → C=CC=C.C=S: 13.3, 40.3
C=C=CCS(C)=O → C=CC=C.C=S=O: 3.3, 38.8
C=C=CCB(O)O → C=CC=C.O=BO: 13.5, 44.7
C=C=CCCN → C=CC=C.C=N: 8.9, 49.1